[R]C1CCC1 (retro-[2+2] cycloaddition): calculated barriers for 21 substituents R (gas phase, electronic energies; products apart; closed-shell steps only; lowest routes found)

R = formyl: O=CC1CCC1 → C=C.C=CC=O

| R | barrier (kcal/mol) | reaction energy (kcal/mol) |
|---|---|---|
| cyclobutyl | 70 ± 2 | 22 ± 1 |
| fluoromethyl | 68 ± 2 | 24 ± 1 |
| isopropyl | 68 ± 2 | 23 ± 1 |
| carbamoyl | 62 ± 2 | 22 ± 1 |
| aminomethyl | 68 ± 2 | 23 ± 1 |
| chloro | 70 ± 2 | 25 ± 1 |
| hydroxy | 69 ± 2 | 21 ± 1 |
| trifluoromethoxy | 71 ± 2 | 26 ± 1 |
| benzyl | 68 ± 2 | 23 ± 1 |
| fluoro | 69 ± 2 | 25 ± 1 |
| acetoxy | 68 ± 2 | 25 ± 1 |
| hydroxymethyl | 68 ± 2 | 23 ± 1 |
| trifluoromethyl | 69 ± 2 | 27 ± 1 |
| H | 68 ± 2 | 22 ± 1 |
| cyclopropyl | 65 ± 2 | 21 ± 1 |
| methoxycarbonyl | 61 ± 2 | 22 ± 1 |
| allyl | 68 ± 2 | 23 ± 1 |
| amino | 68 ± 2 | 19 ± 1 |
| formyl | 69 ± 2 | 20 ± 1 |
| dimethylphosphino | 67 ± 2 | 22 ± 1 |
| carboxy | 61 ± 2 | 22 ± 1 |